Loss of water: 6 computed examples (gas phase, no zero-point energy; products apart; closed-shell steps only; from a machine-learned potential)

barrier, reaction energy in eV
O=C(F)[C@H]1C[C@@H](O)N1 | O.O=C(F)C1CC=N1 | 2.71 ± 0.02 | 0.78 ± 0.02
C[C@H](O)[C@H]1C[Si@@H]1C | C=C[C@H]1C[Si@@H]1C.O | 2.88 ± 0.02 | 0.64 ± 0.02
C=C(O)NNCC | C=C=NNCC.O | 2.93 ± 0.02 | 0.95 ± 0.02
CS[C@H](Br)[C@@](C)(O)S | C=C(S)C(Br)SC.O | 3.04 ± 0.02 | 0.69 ± 0.02
OCCCC=C=CC(F)F | C=CCC=C=CC(F)F.O | 3.09 ± 0.03 | 0.53 ± 0.03
CC=C=CCO | C=C=C=CC.O | 3.21 ± 0.01 | 0.80 ± 0.01